Calculated start, saddle point and product (gas phase, no zero-point energy; machine-learned potential, ±0.6 kcal/mol)

COC(N)SN=O → COC=N.ON=S

13
reactant, positions in Å
C 0.15 0.72 -1.92
O 0.29 1.15 -0.58
C -0.09 0.20 0.35
N -0.32 0.85 1.59
S 1.26 -1.11 0.41
N 0.42 -2.39 1.31
O -0.69 -2.15 1.68
H 0.84 -0.09 -2.16
H 0.37 1.58 -2.54
H -0.87 0.39 -2.11
H -0.99 -0.35 0.05
H 0.53 1.28 1.94
H -0.66 0.18 2.27

13
transition state, 16.5 kcal/mol above the reactant
C 0.32 1.09 -1.90
O 0.25 1.37 -0.49
C -0.32 0.46 0.24
N -0.33 0.54 1.53
S 0.99 -2.16 0.21
N 0.18 -2.70 1.58
O -0.67 -1.95 2.13
H 1.24 0.56 -2.11
H 0.30 2.06 -2.40
H -0.53 0.49 -2.21
H -0.87 -0.34 -0.23
H 0.25 1.23 1.99
H -0.57 -0.39 1.97

13
product, 5.3 kcal/mol relative to the reactant
C 0.25 1.54 -2.01
O -0.01 1.65 -0.61
C -0.04 0.48 0.05
N -0.28 0.38 1.28
S 0.29 -3.07 0.57
N -0.03 -3.09 2.13
O -0.31 -1.94 2.73
H 1.17 0.99 -2.19
H 0.35 2.55 -2.38
H -0.58 1.04 -2.52
H 0.16 -0.41 -0.54
H -0.44 1.28 1.72
H -0.27 -1.16 2.08

Bond lengths, start to saddle to product (Å; atoms in order): C3-S5 1.88, 2.93, 3.61; N4-H13 1.01, 1.06, 1.73; O7-H13 2.41, 1.57, 1.01


CN1C[C@H](N)[C@@H]2C[C@@H]21 → C=C1CN(C)CC1N

20
reactant, positions in Å
C 2.32 -0.09 -0.77
N 1.21 0.57 -0.10
C 0.64 -0.24 0.97
C -0.80 0.28 1.14
N -1.63 -0.74 1.76
C -1.16 0.76 -0.25
C -0.85 -0.19 -1.39
C 0.12 0.90 -0.99
H 3.11 -0.27 -0.05
H 2.02 -1.05 -1.22
H 2.71 0.56 -1.55
H 1.23 -0.16 1.88
H 0.59 -1.30 0.70
H -0.79 1.14 1.81
H -1.79 -1.50 1.10
H -2.54 -0.36 1.99
H -1.97 1.46 -0.37
H -0.59 -1.21 -1.16
H -1.40 -0.05 -2.30
H 0.31 1.72 -1.68

20
transition state, 66.0 kcal/mol above the reactant
C 2.74 0.24 -0.02
N 1.37 -0.15 -0.19
C 0.61 -0.59 1.00
C -0.82 -0.04 0.82
N -1.80 -1.03 1.20
C -0.85 0.42 -0.67
C -1.97 0.14 -1.50
C 0.55 0.46 -1.07
H 2.83 1.10 0.65
H 3.32 -0.59 0.40
H 3.16 0.50 -0.98
H 1.08 -0.19 1.90
H 0.59 -1.67 1.07
H -0.96 0.82 1.47
H -1.97 -1.63 0.39
H -2.69 -0.58 1.38
H -0.57 1.58 -0.63
H -1.85 0.15 -2.57
H -2.95 0.41 -1.12
H 0.93 0.87 -2.00

20
product, -6.5 kcal/mol relative to the reactant
C 2.54 -0.20 -0.13
N 1.10 -0.37 -0.15
C 0.48 -0.25 1.17
C -1.00 -0.24 0.82
N -1.47 -1.61 0.65
C -1.00 0.59 -0.46
C -2.06 1.17 -1.01
C 0.42 0.63 -0.96
H 2.83 0.78 0.26
H 2.99 -0.97 0.51
H 2.94 -0.31 -1.13
H 0.77 0.70 1.66
H 0.75 -1.08 1.81
H -1.60 0.23 1.60
H -0.86 -2.06 -0.03
H -2.39 -1.61 0.24
H 0.84 1.63 -0.79
H -1.99 1.71 -1.94
H -3.04 1.11 -0.54
H 0.51 0.40 -2.03

Bond lengths, start to saddle to product (Å; atoms in order): C6-H17 1.08, 1.19, 2.15; C7-C8 1.51, 2.58, 2.54; C8-H17 2.25, 1.65, 1.10